Isomers, calculated energies in eV (gas phase, electronic energies; best shapes found)

isomer,energy
CC1=NC(C)C([O-])=C([S+]=N)C1,0.00
CC1=NC(C)C2=C(C1)SNO2,1.00 ± 0.03
CC1=N[C@@H](C)[C@@H]2ON=S=C2C1,1.97 ± 0.03
C=C1C[C@@H]2SNO[C@]23[C@@H](C)N13,2.58 ± 0.03

isomer,energy
O=C[C@@H](Br)[C@@H](S)CCO,0.00
OCCC(=S)C(Br)CO,0.20 ± 0.03
OC[C@@H](Br)[C@@H]1CCOS1,0.23 ± 0.03
OCC/C(S)=C(\Br)CO,0.38 ± 0.03
OC[C@@H](Br)[C@@]1(S)CCO1,0.57 ± 0.03
OCC[C@@]1(S)OC[C@@H]1Br,0.64 ± 0.03

isomer,energy
CP1SCCC1O,0.00
CP1(O)=CCCS1,0.17 ± 0.02
CPSCCC=O,0.58 ± 0.02
C=CC(O)P(C)S,0.78 ± 0.02
C=PC(O)CCS,1.65 ± 0.02

isomer,energy
CC1CP(C)CC1(C)C,0.00
C=C(C)C(C)CP(C)C,0.76 ± 0.03
C=C(C)CP(C)CCC,0.77 ± 0.03
C=CC(C)(C)CP(C)C,0.83 ± 0.03
C=PCC(C)C(C)(C)C,1.13 ± 0.03

isomer,energy
CS/N=C1/OCCN1Cl,0.00
CSN1CCON=C1Cl,0.45 ± 0.03
CSN1OCCN=C1Cl,0.57 ± 0.03
CS/N=C(\Cl)N1CCO1,1.27 ± 0.03
C/[S+]=N/C(Cl)=N/CC[O-],1.88 ± 0.09
C/[S+]=N/C(Cl)=N\CC[O-],1.89 ± 0.09

isomer,energy
CN1CN/C(=N/O)C1,0.00
CN(C=N)C/C=N\O,0.10 ± 0.02
CN1CNC(N=O)C1,0.83 ± 0.02
C=NC(CNC)N=O,1.49 ± 0.02